Calculated reactions (gas phase, no zero-point energy; machine-learned potential, ±3 kJ/mol)

Start: CB1CC[C@H](N=O)O[C@@H]1C
1. CB1C=C[C@H](NO)O[C@@H]1C; Ea = 185 kJ/mol
2. CB1CC/C(=N\O)OC1C; Ea = 265 kJ/mol